Calculated reactions and barriers (gas phase, electronic energies; reactants and products apart; machine-learned potential)

CC1[N+]2=[CH:3][BH-:2]12.C[C@@H]([C@H]1NS1)[SH:1]>>C[C@@H]([C@H]1NS1)[S:1]/[CH:3]=[N+]1\[C@H](C)[BH2-:2]1
broken S1-H4, B2-C3; formed S1-C3, H4-B2
activation energy 1.50 ± 0.03 eV, ΔE -1.15 ± 0.03 eV

CC[CH:1](C)C=[S:2]>>CC/[C:1](C)=C/[SH:2]
broken C1-H3; formed S2-H3
activation energy 2.03 ± 0.02 eV, ΔE -0.04 ± 0.02 eV

C[CH:3](C=[S:4])[CH2:2][CH3:1]>>C/[CH:3]=C\[SH:4].[CH2:1]=[CH2:2]
broken C1-H5, C2-C3; formed S4-H5
activation energy 2.20 ± 0.02 eV, ΔE 1.18 ± 0.02 eV

CC([CH2:2][CH3:1])[CH:3]=[S:4]>>CC([CH:2]=[CH2:1])[CH2:3][SH:4]
broken C1-H5, C2-H6; formed C3-H6, S4-H5
activation energy 2.44 ± 0.02 eV, ΔE 0.10 ± 0.02 eV

C[CH2:1][CH:2](C)[CH:3]=S>>C/[CH:1]=[CH:2]/C.S=[CH2:3]
broken C1-H4, C2-C3; formed C3-H4
activation energy 2.71 ± 0.02 eV, ΔE 1.22 ± 0.02 eV

CCC([CH3:1])[CH:2]=[S:3]>>CC[C@H]1[CH2:1][C@H:2]1[SH:3]
broken C1-H4; formed C1-C2, S3-H4
activation energy 2.87 ± 0.09 eV, ΔE 0.37 ± 0.02 eV

CC[CH:1]([CH3:2])[CH:3]=S>>CC[CH:1]=[CH2:2].S=[CH2:3]
broken C1-C3, C2-H4; formed C3-H4
activation energy 2.90 ± 0.09 eV, ΔE 1.33 ± 0.02 eV

C[C:1](C=O)([CH3:2])[C:3](C)(N)C=[S:4]>>C/[C:3](N)=C\[SH:4].C[C:1](C=O)=[CH2:2]
broken C1-C3, C2-H5; formed S4-H5
activation energy 1.15 ± 0.03 eV, ΔE 0.64 ± 0.03 eV

C[C:1](C)(C=[O:2])[C:3](C)(N)C=[S:4]>>C[C:1](C)=C[O:2][S:4]/C=[C:3](/C)N
broken C1-C3; formed O2-S4
activation energy 1.20 ± 0.03 eV, ΔE 0.58 ± 0.03 eV

CC(N)(C=S)[C:2](C)([CH3:1])[CH:3]=O>>CC(N)(C=S)[C:2](C)=[CH2:1].O=[CH2:3]
broken C1-H4, C2-C3; formed C3-H4
activation energy 3.37 ± 0.03 eV, ΔE 1.28 ± 0.03 eV

C1C[C:2]([SiH3:1])([Cl:3])[SiH2]1>>C1C[CH:2]([SiH2:1][Cl:3])[SiH2]1
broken Si1-H4, C2-Cl3; formed Si1-Cl3, C2-H4
activation energy 2.13 ± 0.02 eV, ΔE -1.75 ± 0.02 eV

[SiH3][C:1]1([Cl:2])CC[SiH2:3]1>>[SiH3][C@H:1]1CC[Si@H:3]1[Cl:2]
broken C1-Cl2, Si3-H4; formed C1-H4, Cl2-Si3
activation energy 2.17 ± 0.02 eV, ΔE -1.81 ± 0.02 eV

Cl[C:2]1([SiH3:1])CC[SiH2:3]1>>Cl[C:2](CC[SiH3:3])=[SiH2:1]
broken Si1-H4, C2-Si3; formed Si3-H4
activation energy 2.24 ± 0.02 eV, ΔE 1.12 ± 0.02 eV

[SiH3][C:1]1(Cl)[SiH2][CH2:3][CH2:2]1>>[SiH3][CH:1](Cl)[SiH2][CH:3]=[CH2:2]
broken C1-C2, C3-H4; formed C1-H4
activation energy 3.17 ± 0.09 eV, ΔE 0.00 ± 0.02 eV

C1C[C:2]([SiH3:1])([Cl:3])[SiH2]1>>C1C[C:2](=[SiH2:1])[SiH2]1.[ClH:3]
broken Si1-H4, C2-Cl3; formed Cl3-H4
activation energy 3.21 ± 0.09 eV, ΔE 1.48 ± 0.02 eV